Lowest calculated barriers found (gas phase, electronic energies; products apart; closed-shell steps only)

reactant: C=CCC(O)(OC)C(C)=O
product: C=CC.COC(=O)C(C)=O
reaction energy: +3.8 ± 0.4 kcal/mol
barrier: 45.1 ± 0.4 kcal/mol

reactant: C=CCC(O)(OC)C(C)=O
product: C=CCC(=O)C(C)=O.CO
reaction energy: +14.6 ± 0.4 kcal/mol
barrier: 48.4 ± 0.4 kcal/mol

reactant: C=CCC(O)(OC)C(C)=O
product: C=CCC(O)(OC)C(=C)O
reaction energy: +14.8 ± 0.4 kcal/mol
barrier: 78.0 ± 0.4 kcal/mol

reactant: C=CCC(O)(OC)C(C)=O
product: C=C/C=C(\OC)C(C)=O.O
reaction energy: +15.3 ± 0.4 kcal/mol
barrier: 80.3 ± 0.4 kcal/mol

reactant: C=CCC(O)(OC)C(C)=O
product: C=CCC(=O)OC.CC=O
reaction energy: +3.4 ± 0.4 kcal/mol
barrier: 81.8 ± 0.4 kcal/mol

* * *

reactant: COC(O)(CC=O)[Si](C)(C)C
product: C=CO.COC(=O)[Si](C)(C)C
reaction energy: +4.4 ± 0.8 kcal/mol
barrier: 31.9 ± 0.8 kcal/mol

reactant: COC(O)(CC=O)[Si](C)(C)C
product: CO.C[Si](C)(C)C(=O)CC=O
reaction energy: +13.1 ± 0.8 kcal/mol
barrier: 44.5 ± 0.8 kcal/mol

reactant: COC(O)(CC=O)[Si](C)(C)C
product: CO[C@@]1(O)C[C@@H](O)C[Si]1(C)C
reaction energy: -3.9 ± 0.8 kcal/mol
barrier: 80.4 ± 0.8 kcal/mol

* * *

reactant: COC(O)(COC(C)=O)c1ccncc1
product: COC(=O)COC(C)=O.c1ccncc1
reaction energy: +0.8 ± 1.1 kcal/mol
barrier: 85.6 ± 1.1 kcal/mol

* * *

reactant: COC(O)(CBr)C(F)(F)F
product: CO.O=C(CBr)C(F)(F)F
reaction energy: +18.0 ± 0.7 kcal/mol
barrier: 46.7 ± 0.7 kcal/mol

reactant: COC(O)(CBr)C(F)(F)F
product: COC(O)(Br)CC(F)(F)F
reaction energy: -6.0 ± 0.7 kcal/mol
barrier: 60.8 ± 0.7 kcal/mol

reactant: COC(O)(CBr)C(F)(F)F
product: COCC(O)(Br)C(F)(F)F
reaction energy: +5.0 ± 0.7 kcal/mol
barrier: 63.6 ± 0.7 kcal/mol

reactant: COC(O)(CBr)C(F)(F)F
product: CO.O/C(=C/Br)C(F)(F)F
reaction energy: +27.7 ± 0.7 kcal/mol
barrier: 75.2 ± 0.7 kcal/mol

reactant: COC(O)(CBr)C(F)(F)F
product: CO/C(=C\Br)C(F)(F)F.O
reaction energy: +22.0 ± 0.7 kcal/mol
barrier: 75.9 ± 0.7 kcal/mol

reactant: COC(O)(CBr)C(F)(F)F
product: COC(=O)CBr.FC(F)F
reaction energy: -2.2 ± 0.7 kcal/mol
barrier: 77.0 ± 0.7 kcal/mol

reactant: COC(O)(CBr)C(F)(F)F
product: CBr.COC(=O)C(F)(F)F
reaction energy: +3.1 ± 0.7 kcal/mol
barrier: 82.3 ± 0.7 kcal/mol

* * *

reactant: COC(O)(Cc1cccs1)C(C)=O
product: CC(=O)C(=O)Cc1cccs1.CO
reaction energy: +15.3 ± 0.9 kcal/mol
barrier: 52.5 ± 0.9 kcal/mol

reactant: COC(O)(Cc1cccs1)C(C)=O
product: C=C1O[C@@H]2C=CS[C@H]2C[C@@]1(O)OC
reaction energy: +29.4 ± 0.9 kcal/mol
barrier: 74.1 ± 0.9 kcal/mol

reactant: COC(O)(Cc1cccs1)C(C)=O
product: COC(=O)C(C)=O.Cc1cccs1
reaction energy: +4.6 ± 0.9 kcal/mol
barrier: 79.2 ± 0.9 kcal/mol

* * *

reactant: COC(O)(Br)Cc1ccc(Cl)cc1
product: Br.COC(=O)Cc1ccc(Cl)cc1
reaction energy: -3.8 ± 0.9 kcal/mol
barrier: 17.8 ± 0.9 kcal/mol

reactant: COC(O)(Br)Cc1ccc(Cl)cc1
product: CO.O=C(Br)Cc1ccc(Cl)cc1
reaction energy: +8.3 ± 0.9 kcal/mol
barrier: 43.0 ± 0.9 kcal/mol

reactant: COC(O)(Br)Cc1ccc(Cl)cc1
product: C=C1C=CC(Cl)=CC1.COC(=O)Br
reaction energy: +34.4 ± 0.9 kcal/mol
barrier: 57.6 ± 1.0 kcal/mol

reactant: COC(O)(Br)Cc1ccc(Cl)cc1
product: CO[C@@]1(Br)C[C@H]2C=CC(Cl)=C[C@@H]2O1
reaction energy: +30.9 ± 0.9 kcal/mol
barrier: 78.4 ± 1.0 kcal/mol

reactant: COC(O)(Br)Cc1ccc(Cl)cc1
product: COC(=O)Br.Cc1ccc(Cl)cc1
reaction energy: +2.5 ± 0.9 kcal/mol
barrier: 83.5 ± 0.9 kcal/mol

reactant: COC(O)(Br)Cc1ccc(Cl)cc1
product: Cc1cc(Cl)ccc1CC(O)(O)Br
reaction energy: -11.7 ± 0.9 kcal/mol
barrier: 112.3 ± 0.9 kcal/mol

* * *

reactant: C=CC(C)(O)OC
product: C=CC(C)=O.CO
reaction energy: +9.0 ± 0.3 kcal/mol
barrier: 43.9 ± 0.3 kcal/mol

reactant: C=CC(C)(O)OC
product: C/C=C(/C)O.C=O
reaction energy: +11.9 ± 0.3 kcal/mol
barrier: 47.7 ± 0.3 kcal/mol

reactant: C=CC(C)(O)OC
product: C/C=C(\C)O.C=O
reaction energy: +13.0 ± 0.3 kcal/mol
barrier: 48.5 ± 0.3 kcal/mol

reactant: C=CC(C)(O)OC
product: C=CC(=C)O.CO
reaction energy: +18.7 ± 0.3 kcal/mol
barrier: 66.9 ± 0.3 kcal/mol

reactant: C=CC(C)(O)OC
product: CO[C@@]1(C)O[C@H]1C
reaction energy: +9.3 ± 0.3 kcal/mol
barrier: 68.5 ± 0.3 kcal/mol

reactant: C=CC(C)(O)OC
product: CO[C@@]1(C)O[C@@H]1C
reaction energy: +9.9 ± 0.3 kcal/mol
barrier: 71.4 ± 0.3 kcal/mol

reactant: C=CC(C)(O)OC
product: C=C=C(C)OC.O
reaction energy: +29.5 ± 0.3 kcal/mol
barrier: 72.9 ± 0.3 kcal/mol

reactant: C=CC(C)(O)OC
product: C=C=C(C)O.CO
reaction energy: +34.5 ± 0.3 kcal/mol
barrier: 75.2 ± 0.3 kcal/mol

reactant: C=CC(C)(O)OC
product: C=C.COC(C)=O
reaction energy: -1.8 ± 0.3 kcal/mol
barrier: 78.5 ± 0.3 kcal/mol

* * *

reactant: C=CCCC(O)(OC)c1ccc(F)cc1
product: C=CCC.COC(=O)c1ccc(F)cc1
reaction energy: -4.1 ± 1.1 kcal/mol
barrier: 85.3 ± 1.1 kcal/mol

* * *

reactant: CO[C@@](O)(CCC(=O)O)[C@H]1CO1
product: CO.O=C(O)CCC(=O)C1CO1
reaction energy: +7.8 ± 0.5 kcal/mol
barrier: 43.6 ± 0.5 kcal/mol

reactant: CO[C@@](O)(CCC(=O)O)[C@H]1CO1
product: COC(O)(CCC(=O)O)C(C)=O
reaction energy: -31.4 ± 0.5 kcal/mol
barrier: 66.2 ± 2.1 kcal/mol

reactant: CO[C@@](O)(CCC(=O)O)[C@H]1CO1
product: CO/C(=C\CC(=O)O)C1CO1.O
reaction energy: +19.1 ± 0.5 kcal/mol
barrier: 71.6 ± 0.5 kcal/mol

reactant: CO[C@@](O)(CCC(=O)O)[C@H]1CO1
product: CC[C@](O)(OC)[C@H]1CO1.O=C=O
reaction energy: -5.5 ± 0.5 kcal/mol
barrier: 78.7 ± 0.5 kcal/mol

* * *

reactant: CCC(C)(O)OC
product: CCC(C)=O.CO
reaction energy: +10.5 ± 0.3 kcal/mol
barrier: 44.2 ± 0.3 kcal/mol

reactant: CCC(C)(O)OC
product: C=C(CC)OC.O
reaction energy: +17.5 ± 0.3 kcal/mol
barrier: 63.5 ± 0.3 kcal/mol

reactant: CCC(C)(O)OC
product: C/C=C(\C)OC.O
reaction energy: +18.6 ± 0.3 kcal/mol
barrier: 65.8 ± 0.3 kcal/mol

reactant: CCC(C)(O)OC
product: C=C(O)CC.CO
reaction energy: +22.2 ± 0.3 kcal/mol
barrier: 67.5 ± 0.3 kcal/mol

reactant: CCC(C)(O)OC
product: C/C=C(/C)O.CO
reaction energy: +21.1 ± 0.3 kcal/mol
barrier: 67.6 ± 0.3 kcal/mol

reactant: CCC(C)(O)OC
product: C/C=C(\C)O.CO
reaction energy: +22.1 ± 0.3 kcal/mol
barrier: 68.6 ± 0.3 kcal/mol

reactant: CCC(C)(O)OC
product: C/C=C(/C)OC.O
reaction energy: +20.3 ± 0.3 kcal/mol
barrier: 69.3 ± 0.3 kcal/mol

reactant: CCC(C)(O)OC
product: C.CCC(=O)OC
reaction energy: -5.2 ± 0.3 kcal/mol
barrier: 79.0 ± 0.3 kcal/mol

reactant: CCC(C)(O)OC
product: CC.COC(C)=O
reaction energy: -2.8 ± 0.3 kcal/mol
barrier: 80.5 ± 0.3 kcal/mol

* * *

reactant: COC(O)CC1CCC1
product: CO.O=CCC1CCC1
reaction energy: +14.4 ± 0.4 kcal/mol
barrier: 46.0 ± 0.4 kcal/mol

reactant: COC(O)CC1CCC1
product: CO/C=C/C1CCC1.O
reaction energy: +17.4 ± 0.4 kcal/mol
barrier: 67.6 ± 0.4 kcal/mol

reactant: COC(O)CC1CCC1
product: C=C(CC)CC(O)OC
reaction energy: -5.7 ± 0.4 kcal/mol
barrier: 81.2 ± 2.0 kcal/mol

reactant: COC(O)CC1CCC1
product: CC1CCC1.COC=O
reaction energy: +0.8 ± 0.4 kcal/mol
barrier: 85.4 ± 0.4 kcal/mol

* * *

reactant: COC(C)(C)O
product: CC(C)=O.CO
reaction energy: +11.0 ± 0.2 kcal/mol
barrier: 44.5 ± 0.2 kcal/mol

reactant: COC(C)(C)O
product: C=C(C)O.CO
reaction energy: +22.0 ± 0.2 kcal/mol
barrier: 66.7 ± 0.2 kcal/mol

reactant: COC(C)(C)O
product: C=O.CC(C)=O.[H][H]
reaction energy: +40.2 ± 0.2 kcal/mol
barrier: 69.3 ± 0.3 kcal/mol

reactant: COC(C)(C)O
product: C.COC(C)=O
reaction energy: -4.8 ± 0.2 kcal/mol
barrier: 79.3 ± 0.3 kcal/mol

reactant: COC(C)(C)O
product: CCC(=O)OC.[H][H]
reaction energy: +11.1 ± 0.2 kcal/mol
barrier: 110.6 ± 0.2 kcal/mol